Calculated reactions (electronic energies, gas phase; machine-learned potential)

Reactant: OC1OCCC(F)=C1Br
Product: O=C/C(Br)=C(/F)CCO
Barrier: 2.12 ± 0.03 eV

Reactant: OC1OCCC(F)=C1Br
Product: FC1=CCOC=C1Br.O
Barrier: 2.80 ± 0.03 eV

Reactant: OC1OCCC(F)=C1Br
Product: OC1(F)CCOC=C1Br
Barrier: 3.03 ± 0.03 eV

Reactant: OC1OCCC(F)=C1Br
Product: C=C/C(F)=C(/Br)C(O)O
Barrier: 3.14 ± 0.03 eV

Reactant: OC1OCCC(F)=C1Br
Product: O=COCC/C(F)=C/Br
Barrier: 3.22 ± 0.03 eV

Reactant: OC1OCCC(F)=C1Br
Product: O=CCC(F)/C(Br)=C/O
Barrier: 3.23 ± 0.03 eV

Reactant: OC1OCCC(F)=C1Br
Product: F[C@H]1CCO[C@@H]2O[C@@]21Br
Barrier: 3.31 ± 0.03 eV

Reactant: OC1OCCC(F)=C1Br
Product: O[C@]1(Br)[C@@H]2OCC[C@@]21F
Barrier: 3.38 ± 0.03 eV

Reactant: C=C(CCC)SC1CO1
Product: CCCC(=S)CCC=O
Barrier: 1.69 ± 0.03 eV

Reactant: C=C(CCC)SC1CO1
Product: C=C(CCC)SCC=O
Barrier: 2.21 ± 0.09 eV

Reactant: C=C(CCC)SC1CO1
Product: C=C.C=C(C)SC1CO1
Barrier: 2.56 ± 0.03 eV